Calculated reactions, lowest barriers found (gas phase, electronic energies; relative to separate molecules; products apart, ions in contact; closed-shell steps only)

reaction, barrier, reaction energy (kcal/mol)
COC[N+]#CCC1CS1 >> C=O.C=[N+]=CCC1CS1  31.0 ± 0.6  10.9 ± 0.6
COC[N+]#CCC1CS1 >> C=C(S)CC#[N+]COC  60.6 ± 2.1  2.3 ± 0.6
COC[N+]#CCC1CS1 >> C=C=[N+](CC=S)COC  63.5 ± 0.6  23.6 ± 0.6
C/C(Br)=N/CC(S)CS >> C[C@]1(Br)NC[C@@H](CS)S1  40.0 ± 0.6  -9.3 ± 0.6
C/C(Br)=N/CC(S)CS >> C=NC(C)Br.S=CCS  52.3 ± 0.6  31.2 ± 0.6
C/C(Br)=N/CC(S)CS >> C=NC(C)Br.S/C=C/S  61.7 ± 0.6  32.4 ± 0.6
C/C(Br)=N/CC(S)CS >> C/C(Br)=N/C=C/CS.S  69.7 ± 0.6  18.5 ± 0.6
C/C(Br)=N/CC(S)CS >> C=C(Br)NCC(S)CS  74.4 ± 0.6  12.4 ± 0.6
C#CN1C[C@H](C)O[C@@H]1F >> C#CN([C]F)CC(C)O  69.8 ± 0.6  42.2 ± 0.6
C=C=C=C(C)OCC >> C=CC#CC.CC=O  48.0 ± 0.3  1.3 ± 0.3
C=C=C=C(C)OCC >> C=C.C=C=C=C(C)O  71.3 ± 0.3  19.5 ± 0.3
C=C[C@H]1NN(C)[C@@H](N)O1 >> C=CC(O)NN(C)C=N  51.4 ± 0.6  1.2 ± 0.6
C=C[C@H]1NN(C)[C@@H](N)O1 >> C=CC(NNC)OC=N  55.0 ± 0.6  11.4 ± 0.7
C=C[C@H]1NN(C)[C@@H](N)O1 >> C=C[C@@H](N)O[C@H](N)N=C  72.9 ± 2.1  -7.3 ± 0.6
CN/C(O)=C(\C=C=O)CCP >> C/N=C(O)\C(=C/C=O)CCP  37.2 ± 0.8  -11.2 ± 0.8
CN/C(O)=C(\C=C=O)CCP >> C/N=C(O)/C(=C\C=O)CCP  41.8 ± 0.8  -8.9 ± 0.8
CN/C(O)=C(\C=C=O)CCP >> C/N=C(\O)C1(CCP)CC1=O  41.9 ± 0.8  11.0 ± 0.8
CN/C(O)=C(\C=C=O)CCP >> CC(=O)/C=C(/CCP)C(=N)O  58.5 ± 0.9  -20.4 ± 0.8
CN/C(O)=C(\C=C=O)CCP >> CN=C=C(C=C=O)CCP.O  66.4 ± 0.8  22.9 ± 0.8
CN/C(O)=C(\C=C=O)CCP >> O=C1CN[C@]2(O)[C@@H](CCP)[C@H]12  81.3 ± 0.8  -8.9 ± 0.8
C[C@H]1S[C@@H](Cl)[C@H]1O >> CC1SC=C1O.Cl  48.7 ± 0.6  19.8 ± 0.5
NC(=C=O)C(=O)CC(F)F >> NC1(C=O)C(=O)CC1(F)F  51.6 ± 2.1  8.6 ± 0.7
NC(=C=O)C(=O)CC(F)F >> F.NC(=C=O)C(=O)/C=C/F  65.5 ± 0.7  20.0 ± 0.7
NC(=C=O)C(=O)CC(F)F >> NC(=C=O)/C(O)=C/C(F)F  67.3 ± 0.7  14.0 ± 0.7
NC(=C=O)C(=O)CC(F)F >> NC#CO.O=C=CC(F)F  79.9 ± 0.7  67.2 ± 0.7
NN1CNCC1=S >> [NH3+]N1[CH-]NCC1=S  79.0 ± 0.5  76.7 ± 0.5
NN1CNCC1=S >> NN1C=[NH+]CC1[S-]  79.0 ± 0.5  21.1 ± 0.5
NN1CNCC1=S >> NN1CN2CC12S  90.1 ± 0.5  56.8 ± 0.5
NN1CNCC1=S >> C=NCN(N)C=S  109.6 ± 0.5  19.1 ± 0.5
CC(=O)C1C(=N)C1(C)C >> C=C(C)C(=N)/C=C(/C)O  28.2 ± 0.6  -12.4 ± 0.6
CC(=O)C1C(=N)C1(C)C >> CC(=O)C=C(C)C.[C-]#[NH+]  41.3 ± 0.6  5.9 ± 0.6
CC(=O)C1C(=N)C1(C)C >> CC(=O)CC(C)(C)C#N  60.3 ± 0.6  -35.8 ± 0.6
CC(=O)C1C(=N)C1(C)C >> C/C(O)=C1/C(=N)C1(C)C  63.7 ± 0.6  14.4 ± 0.6
CC(=O)C1C(=N)C1(C)C >> C=C(O)C1C(=N)C1(C)C  66.9 ± 0.6  11.7 ± 0.6
CC(=O)C1C(=N)C1(C)C >> CC(=O)C(C#N)C(C)C  80.0 ± 0.7  -34.3 ± 0.6
C[C@]1(N)CC[C@H](Cl)N1 >> CC1(N)CCC=N1.Cl  20.1 ± 0.6  13.2 ± 0.6
C[C@]1(N)CC[C@H](Cl)N1 >> C[C@]1(N)C[CH-][C@H](Cl)[NH2+]1  80.5 ± 0.6  71.2 ± 0.6
C[C@]1(N)CC[C@H](Cl)N1 >> C[C@]1(N)[CH-]C[C@H](Cl)[NH2+]1  82.7 ± 0.6  71.8 ± 0.6
C=C=C(C)C.N=COCBr >> C=C(C)C(=C)NCOCBr  38.0 ± 0.7  -24.7 ± 0.7
C=C=C(C)C.N=COCBr >> Br.C=C(C)C(=C)COC=N  54.8 ± 0.7  -19.0 ± 0.7
C=C=C(C)C.N=COCBr >> C=CC(C)(C)/N=C/OCBr  59.5 ± 0.7  -27.2 ± 0.7
C=C=C(C)C.N=COCBr >> C=C(CBr)C(C)(C)NC=O  62.6 ± 0.7  -52.0 ± 0.7
C=C=C(C)C.N=COCBr >> C=C(NC=O)C(C)(C)CBr  67.1 ± 0.8  -53.1 ± 0.7
C=C=C(C)C.N=COCBr >> C=C(/N=C/OCBr)C(C)C  81.4 ± 0.7  -31.0 ± 0.7